Calculated relative energies of isomers, kJ/mol (gas phase, no zero-point energy; best shapes found; ±3 kJ/mol)

| isomer | energy |
|---|---|
| CO[C@@H](F)[C@H](F)[CH-]C#N | 0 |
| COC([CH-]C#N)C(F)F | 14 |
| COC(C=C=N)[C-](F)F | 250 |

| isomer | energy |
|---|---|
| CC[C@@](C)(Br)C[C@@H](C)Cl | 0 |
| CC[C@@](C)(Br)[C@@H](C)CCl | 11 |
| CC[C@@H](CBr)C[C@@H](C)Cl | 15 |